Calculated reaction energies (gas phase, electronic energies; products apart; closed-shell steps only; machine-learned potential, ±0.6 kcal/mol)

reaction, reaction energy (kcal/mol)
C=C1CC=C1OC(=S)CN>>C=C=C(C=C)OC(=S)CN,7.1
C=C1CC=C1OC(=S)CN>>C=C1CCC12NCC(=S)O2,-21.1
C=C1CC=C1OC(=S)CN>>C=C1CCC1=O.NC=C=S,16.5
C=C1CC=C1OC(=S)CN>>CC1=CC=C1OC(=S)CN,32.9
C[C@@H]1[C@H](F)C=C(Br)[C@H]1N>>CC1C=CC(Br)=C1N.F,5.9
C[C@@H]1[C@H](F)C=C(Br)[C@H]1N>>CC1C=C(Br)C=C1F.N,16.6
C[C@@H]1[C@H](F)C=C(Br)[C@H]1N>>CC1=CC(Br)=CC1F.N,17.6
C[C@@H]1[C@H](F)C=C(Br)[C@H]1N>>C[C@@H]1[C@H](F)C[C@@]2(Br)N[C@@H]12,13.7
C[C@@H]1[C@H](F)C=C(Br)[C@H]1N>>C[C@@]1(F)CC=C(Br)[C@H]1N,-2.0
C[C@@H]1[C@H](F)C=C(Br)[C@H]1N>>C[C@@H](C=N)[C@H](F)/C=C/Br,17.4